Loss of methylamine, calculated barrier and reaction energy (gas phase, electronic energies; products apart; closed-shell steps only; machine-learned potential, ±0.02 eV)

(barrier, reaction energy; eV)
- CNC(C(=O)[SiH3])C(C)C → CC(C)=CC(=O)[SiH3].CN: 3.57, +0.75
- CCC(CN)NCF → CC/C=N/CF.CN: 4.42, +0.89
- CNC(C)(N)N → C=C(N)N.CN: 3.07, +0.76
- CNC(C)(N)N → CC(=N)N.CN: 2.30, +0.34